Calculated reaction path (gas phase, no zero-point energy; ±0.4 kcal/mol)

COC=C=C(C)CO → C=O.CC#CCOC (loss of formaldehyde)

Reactant (Å):
C -0.956 -1.261 3.109
O -1.091 -0.916 1.740
C -0.189 0.032 1.339
C 0.214 0.142 0.096
C 0.567 0.338 -1.149
C 1.789 -0.281 -1.770
C -0.272 1.183 -2.075
O -1.364 1.820 -1.462
H -1.783 -1.921 3.347
H -1.004 -0.373 3.743
H -0.012 -1.779 3.288
H 0.159 0.710 2.113
H 2.462 0.496 -2.135
H 2.322 -0.899 -1.054
H 1.509 -0.898 -2.624
H 0.355 1.966 -2.506
H -0.602 0.543 -2.902
H -1.688 1.240 -0.766

Transition state (Å), 45.5 kcal/mol above it:
C -1.188 -1.077 2.730
O -1.558 -0.481 1.503
C -0.626 0.461 1.077
C 0.446 0.024 0.282
C 0.928 0.036 -0.875
C 2.061 -0.352 -1.738
C -0.361 0.989 -1.867
O -1.317 1.494 -1.185
H -1.986 -1.758 3.008
H -1.066 -0.321 3.511
H -0.252 -1.634 2.626
H -0.389 1.205 1.840
H 2.618 0.532 -2.045
H 2.735 -1.025 -1.217
H 1.696 -0.846 -2.638
H 0.392 1.681 -2.263
H -0.594 0.145 -2.527
H -1.126 1.067 0.113

Product (Å), at 16.0 kcal/mol:
C -0.916 -1.260 2.482
O -1.658 -0.485 1.563
C -0.918 0.606 1.065
C 0.235 0.199 0.251
C 1.179 -0.148 -0.418
C 2.317 -0.564 -1.233
C -0.817 1.439 -2.393
O -1.692 2.086 -1.872
H -1.581 -2.033 2.852
H -0.572 -0.647 3.321
H -0.050 -1.721 2.003
H -0.569 1.235 1.891
H 2.908 0.300 -1.534
H 2.965 -1.237 -0.677
H 1.983 -1.080 -2.132
H 0.180 1.864 -2.585
H -0.975 0.395 -2.702
H -1.604 1.192 0.456

Bond lengths, start to saddle to product (Å; atoms in order): C5–C7 1.51, 1.89, 3.23; O8–H18 0.96, 1.38, 2.50; C3–H18 2.85, 1.24, 1.09


CC(Cl)C#N → C=CC#N.Cl (loss of hydrogen chloride)

Reactant (Å):
C 0.943 0.419 -0.162
C -0.514 -0.009 -0.168
C -0.833 -0.839 0.994
N -1.049 -1.475 1.934
Cl -0.894 -0.925 -1.657
H 1.589 -0.455 -0.179
H 1.146 0.994 0.740
H 1.147 1.034 -1.033
H -1.176 0.852 -0.170

Transition state (Å), 63.8 kcal/mol above it:
C 0.930 0.502 -0.046
C -0.452 0.295 0.070
C -1.010 -0.451 1.147
N -1.456 -0.978 2.077
Cl -0.211 -1.605 -1.629
H 0.911 -0.478 -0.838
H 1.552 0.228 0.793
H 1.248 1.335 -0.659
H -1.154 0.748 -0.615

Product (Å), at 13.8 kcal/mol:
C 0.890 0.757 0.168
C -0.423 0.556 0.316
C -0.962 -0.135 1.448
N -1.410 -0.709 2.349
Cl 0.261 -1.925 -2.494
H 0.274 -1.538 -1.278
H 1.598 0.412 0.908
H 1.267 1.275 -0.699
H -1.137 0.902 -0.417

Bond lengths, start to saddle to product (Å; atoms in order): C1–H6 1.09, 1.26, 2.78; C2–Cl5 1.79, 2.56, 3.81; Cl5–H6 2.93, 1.78, 1.28


N#CC(Cc1ccncc1)c1cccs1 → N#C[C@H]1CC2=C[C@H]3N=C[C@@H]2[C@@H]2C=CS[C@]132

Reactant (Å):
C -0.460 -1.408 0.901
C 0.898 -0.781 1.307
C 1.152 -1.089 2.719
N 1.301 -1.343 3.838
C -0.746 -1.208 -0.558
C -1.546 -0.164 -1.009
C -1.739 0.000 -2.375
N -1.196 -0.791 -3.303
C -0.429 -1.792 -2.863
C -0.176 -2.038 -1.520
C 0.941 0.706 1.081
C 0.426 1.690 1.880
C 0.591 2.986 1.323
C 1.232 2.957 0.117
S 1.633 1.361 -0.345
H -1.241 -0.954 1.509
H -0.428 -2.473 1.135
H 1.687 -1.258 0.723
H -2.008 0.519 -0.308
H -2.358 0.808 -2.744
H 0.002 -2.429 -3.624
H 0.451 -2.872 -1.232
H -0.035 1.491 2.838
H 0.262 3.896 1.799
H 1.495 3.786 -0.518

Transition state (Å), 87.9 kcal/mol above it:
C -0.528 -1.756 1.194
C 0.957 -1.169 1.012
C 1.489 -0.806 2.325
N 1.865 -0.522 3.382
C -1.222 -1.308 -0.062
C -1.604 0.128 -0.088
C -1.743 0.642 -1.452
N -0.812 0.381 -2.306
C 0.069 -0.615 -1.894
C -0.454 -1.691 -1.130
C 0.921 0.066 0.106
C -0.196 0.931 0.480
C 0.120 2.297 0.001
C 1.381 2.436 -0.437
S 2.349 0.985 -0.332
H -0.975 -1.362 2.106
H -0.452 -2.837 1.285
H 1.596 -1.946 0.592
H -2.400 0.408 0.595
H -2.506 1.362 -1.722
H 0.936 -0.748 -2.527
H 0.082 -2.631 -1.103
H -0.412 0.904 1.550
H -0.587 3.115 0.025
H 1.834 3.334 -0.823

Product (Å), at 75.9 kcal/mol:
C -0.528 -1.740 1.224
C 0.938 -1.170 0.897
C 1.596 -0.718 2.121
N 2.058 -0.386 3.128
C -1.258 -1.310 -0.029
C -1.595 0.182 -0.095
C -1.640 0.634 -1.517
N -0.649 0.345 -2.269
C 0.263 -0.576 -1.587
C -0.526 -1.746 -1.093
C 0.805 -0.002 -0.147
C -0.295 0.881 0.443
C 0.008 2.297 0.064
C 1.270 2.486 -0.327
S 2.268 1.040 -0.388
H -0.918 -1.316 2.148
H -0.464 -2.822 1.330
H 1.528 -1.987 0.478
H -2.470 0.452 0.492
H -2.433 1.264 -1.901
H 1.104 -0.815 -2.232
H -0.070 -2.729 -1.067
H -0.296 0.800 1.533
H -0.709 3.100 0.163
H 1.722 3.429 -0.596

Bond lengths, start to saddle to product (Å; atoms in order): C6–C12 3.96, 1.72, 1.57; C9–C11 4.87, 2.28, 1.64